Computed reactions, easiest found (electronic energies, gas phase; relative to separate molecules; machine-learned potential, ±0.09 eV)

reaction, barrier, reaction energy (eV)
CC(C#N)N=S.CCS/N=C/Br>>CCSNC(Br)S/N=C(\C)C#N  0.77  -1.72
CC(C#N)N=S.CCS/N=C/Br>>CCSN(CBr)S/N=C(/C)C#N  0.79  -1.50
CN(C)C1=C=NNC1=S>>CN(C)C1(C#N)SC1=N  0.06  -2.13
CN(C)C1=C=NNC1=S>>C=[N+](C)c1cn[nH]c1[S-]  0.70  -2.24
CN(C)C1=C=NNC1=S>>CN(C)C1=C=NN=C1S  1.98  +0.92
CN(C)C1=C=NNC1=S>>C/N=C1\C(=S)NN=C1C  2.05  -2.70